Calculated reaction energies (electronic energies, gas phase; products apart; from a machine-learned potential, ±0.6 kcal/mol)

reaction, reaction energy (kcal/mol)
CCC(C)(C)/C(O)=C\S -> CCC(C)(C)C(=O)CS | -13.8
CCC(C)(C)/C(O)=C\S -> CCC(C)(C)C(O)C=S | -2.9
CCC(C)(C)/C(O)=C\S -> CC.CC(C)=C(O)C=S | 7.4
CCC(C)(C)/C(O)=C\S -> C.CCC1(C)O/C1=C/S | 32.5